Reactions found by calculation (gas phase, electronic energies; reactants and products apart; closed-shell steps only)

NCCC(=O)O[CH:2](C=[CH2:1])[N+:3](=O)[O-:4]>>NCCC(=O)O/[CH:2]=C/[CH2:1][O:4][N:3]=O
broken C2–N3; formed C1–O4
Ea = 40.3 ± 0.8 kcal/mol; reaction energy 3.7 ± 0.8 kcal/mol

C=C[CH:1]([O:2][C:3](=O)CCN)[N+:4](=O)[O-:5]>>C=C[CH:1]=[O:2].NCC[C:3](=O)[O:5][N:4]=O
broken C1–N4, O2–C3; formed C3–O5
Ea = 45.8 ± 0.8 kcal/mol; reaction energy 13.4 ± 0.8 kcal/mol

C=C[CH:1](OC(=O)CCN)[N+:2](=O)[O-:3]>>C=C[CH:1](OC(=O)CCN)[O:3][N:2]=O
broken C1–N2; formed C1–O3
Ea = 53.8 ± 0.8 kcal/mol; reaction energy -1.4 ± 0.8 kcal/mol

C=C[CH:1](OC(=O)CCN)[N+](=O)[O-:2]>>C=C/[C:1](OC(=O)CCN)=[N+](/[O-])[OH:2]
broken C1–H3; formed O2–H3
Ea = 69.0 ± 0.8 kcal/mol; reaction energy 12.3 ± 0.8 kcal/mol

C=C[CH:1](OC(=O)CCN)[N+](=O)[O-:2]>>C=C/[C:1](OC(=O)CCN)=[N+](\[O-])[OH:2]
broken C1–H3; formed O2–H3
Ea = 72.4 ± 0.9 kcal/mol; reaction energy 12.3 ± 0.8 kcal/mol

FS[CH:1]1C=CC[NH:2]O1>>FS[C:1]1=C[CH-]C[NH2+:2]O1
broken C1–H3; formed N2–H3
Ea = 51.7 ± 0.6 kcal/mol; reaction energy 34.2 ± 0.6 kcal/mol

FS[CH:1]1C=[CH:2]C[NH:3][O:4]1>>FS/[CH:1]=C/[CH2:2]C[N:3]=[O:4]
broken C1–O4, N3–H5; formed C2–H5
Ea = 52.2 ± 0.6 kcal/mol; reaction energy 14.3 ± 0.6 kcal/mol

C1=C[CH:3]([S:2][F:1])ONC1>>C1=C[C:3](=[S:2])ONC1.[FH:1]
broken F1–S2, C3–H4; formed F1–H4
Ea = 53.4 ± 0.6 kcal/mol; reaction energy -13.8 ± 0.6 kcal/mol

FSC1C=C[CH2:1][NH:2][O:3]1>>FSC(/C=C\[CH:1]=[NH:2])[OH:3]
broken C1–H4, N2–O3; formed O3–H4
Ea = 64.5 ± 0.6 kcal/mol; reaction energy -28.9 ± 0.6 kcal/mol

N[N:3]1[C@H]([C@@H](Cl)C#CO)[C@H:2]1[NH2:1]>>N[NH:3][C@H]([C@@H](Cl)C#CO)[CH:2]=[NH:1]
broken N1–H4, C2–N3; formed N3–H4
Ea = 46.7 ± 0.7 kcal/mol; reaction energy -8.4 ± 0.7 kcal/mol

N[C@@H:1]1[C@@H]([C@@H](Cl)C#CO)[N:2]1[NH2:3]>>N[CH2:1][C@@H]([C@@H](Cl)C#CO)[N:2]=[NH:3]
broken C1–N2, N3–H4; formed C1–H4
Ea = 57.2 ± 0.7 kcal/mol; reaction energy -10.6 ± 0.7 kcal/mol

CP(C)CC([O:3][CH:2](C=[CH2:1])CF)=[O:4]>>CP(C)CC(=[O:3])[O:4][CH2:1]/C=[CH:2]/CF
broken C2–O3; formed C1–O4
Ea = 44.2 ± 0.8 kcal/mol; reaction energy 0.1 ± 0.8 kcal/mol

C=CC(CF)OC(=[O:1])[CH2:2][P:3](C)[CH3:4]>>C=CC(CF)OC([OH:1])=[CH2:2].C[P:3]=[CH2:4]
broken C2–P3, C4–H5; formed O1–H5
Ea = 59.7 ± 0.8 kcal/mol; reaction energy 57.0 ± 0.8 kcal/mol

CP(C)C[C:5](=O)[O:4][CH:3](CF)[CH:2]=[CH2:1]>>CP(C)C[C:5](=O)[CH2:1][CH2:2][C:3](CF)=[O:4]
broken C3–H6, O4–C5; formed C1–C5, C2–H6
Ea = 73.7 ± 0.8 kcal/mol; reaction energy -7.5 ± 0.8 kcal/mol

C=CC(CF)[O:1][C:2](=O)[CH2:3]P(C)C>>C=CC(CF)[OH:1].CP(C)[CH:3]=[C:2]=O
broken O1–C2, C3–H4; formed O1–H4
Ea = 74.9 ± 0.8 kcal/mol; reaction energy 34.1 ± 0.8 kcal/mol

C/[C:4](C=O)=C\[CH2:3][CH2:2][CH3:1]>>C[CH:4](C=O)C=[CH2:3].[CH2:1]=[CH2:2]
broken C1–H5, C2–C3; formed C4–H5
Ea = 64.5 ± 0.3 kcal/mol; reaction energy 33.5 ± 0.3 kcal/mol

OB(O)C(C=[CH2:2])=[CH2:1]>>OB(O)C1=C[CH2:2][CH2:1]1
formed C1–C2
Ea = 44.6 ± 0.5 kcal/mol; reaction energy 9.8 ± 0.5 kcal/mol

C=[C:1](C=[CH2:2])[B:3](O)[OH:4]>>C=[C:1]=C[CH3:2].O[B:3]=[O:4]
broken C1–B3, O4–H5; formed C2–H5
Ea = 54.2 ± 0.5 kcal/mol; reaction energy 38.7 ± 0.5 kcal/mol

C=C[C:2](B(O)[OH:3])=[CH2:1]>>C=C[C:2]1([CH3:1])B(O)[O:3]1
broken O3–H4; formed C1–H4, C2–O3
Ea = 62.1 ± 0.5 kcal/mol; reaction energy 31.2 ± 0.5 kcal/mol

C=C[C:1](=C)[B:2](O)[OH:3]>>C=C[CH:1]=C.O[B:2]=[O:3]
broken C1–B2, O3–H4; formed C1–H4
Ea = 70.6 ± 0.5 kcal/mol; reaction energy 25.9 ± 0.5 kcal/mol

C=[C:1](C=[CH2:2])[B:3](O)O>>C=[C:1]=C[CH2:2][B:3](O)O
broken C1–B3; formed C2–B3
Ea = 73.8 ± 0.5 kcal/mol; reaction energy 12.4 ± 0.5 kcal/mol

C=C(B(O)[OH:3])[CH:1]=[CH2:2]>>C=C1B(O)[O:3][CH2:2][CH2:1]1
broken O3–H4; formed C1–H4, C2–O3
Ea = 81.4 ± 0.5 kcal/mol; reaction energy -2.5 ± 0.5 kcal/mol

O=CCC([O:3][CH:2](C=[CH2:1])B(O)O)=[O:4]>>O=CCC(=[O:3])[O:4][CH2:1]/C=[CH:2]/B(O)O
broken C2–O3; formed C1–O4
Ea = 43.3 ± 0.8 kcal/mol; reaction energy -2.7 ± 0.8 kcal/mol

C=CC(OC(=O)[CH2:1]C=[O:2])B(O)O>>C=CC(OC(=O)/[CH:1]=C/[OH:2])B(O)O
broken C1–H3; formed O2–H3
Ea = 62.7 ± 0.8 kcal/mol; reaction energy 3.2 ± 0.8 kcal/mol

C=[CH:1][CH:2](B(O)O)[O:3]C(CC=O)=[O:4]>>C=[C:1]=[CH:2]B(O)O.O=CCC(=[O:3])[OH:4]
broken C1–H5, C2–O3; formed O4–H5
Ea = 63.3 ± 0.8 kcal/mol; reaction energy 18.0 ± 0.8 kcal/mol

C=CC(B(O)O)[O:1][C:2](=O)[CH2:3]C=O>>C=CC(B(O)O)[OH:1].O=C[CH:3]=[C:2]=O
broken O1–C2, C3–H4; formed O1–H4
Ea = 72.3 ± 0.8 kcal/mol; reaction energy 29.7 ± 0.8 kcal/mol

O=CCC(=O)OC(B(O)[OH:3])[CH:2]=[CH2:1]>>O=CCC(=O)OC1B(O)[O:3][CH2:1][CH2:2]1
broken O3–H4; formed C1–O3, C2–H4
Ea = 78.0 ± 0.8 kcal/mol; reaction energy -6.1 ± 0.8 kcal/mol

C=CC(OC(=O)[CH2:1][CH:3]=O)B(O)[OH:2]>>C=CC(OC(=O)[CH3:1])B(O)[O:2][CH:3]=O
broken C1–C3, O2–H4; formed C1–H4, O2–C3
Ea = 88.7 ± 0.9 kcal/mol; reaction energy -5.6 ± 0.8 kcal/mol

C=C[CH:1]([O:2]C(CB(O)O)=[O:3])[SH:4]>>C=C[CH:1]=[S:4].OB(O)CC(=[O:2])[OH:3]
broken C1–O2, S4–H5; formed O3–H5
Ea = 27.5 ± 0.8 kcal/mol; reaction energy 8.2 ± 0.8 kcal/mol

OB(O)CC([O:3][CH:2](S)C=[CH2:1])=[O:4]>>OB(O)CC(=[O:3])[O:4][CH2:1]/C=[CH:2]/S
broken C2–O3; formed C1–O4
Ea = 46.5 ± 0.8 kcal/mol; reaction energy -0.1 ± 0.8 kcal/mol

O=C(CB(O)O)OC([CH:2]=[CH2:1])[SH:3]>>O=C(CB(O)O)O[C@@H]1[C@H:2]([CH3:1])[S:3]1
broken S3–H4; formed C1–H4, C2–S3
Ea = 57.4 ± 0.8 kcal/mol; reaction energy -1.5 ± 0.8 kcal/mol

O=C(CB(O)O)OC([CH:2]=[CH2:1])[SH:3]>>O=C(CB(O)O)O[C@@H]1[C@@H:2]([CH3:1])[S:3]1
broken S3–H4; formed C1–H4, C2–S3
Ea = 61.8 ± 0.8 kcal/mol; reaction energy -3.4 ± 0.8 kcal/mol

OB(O)[CH2:4]C(OC(S)[CH:2]=[CH2:1])=[O:3]>>OB(O)/[CH:4]=C1\O[C@@H](S)[C@@H:2]([CH3:1])[O:3]1
broken C4–H5; formed C1–H5, C2–O3
Ea = 63.9 ± 0.8 kcal/mol; reaction energy 3.5 ± 0.8 kcal/mol

C=[C:1]1[CH:2]=C=C(F)[S:3][CH2:4]1>>C=[C:1]=[CH2:4].FC(C#[CH:2])=[S:3]
broken C1–C2, S3–C4
Ea = 55.0 ± 0.6 kcal/mol; reaction energy 32.2 ± 0.6 kcal/mol

NCC#C[C:1]#C[OH:2]>>NCC#C[CH:1]=C=[O:2]
broken O2–H3; formed C1–H3
Ea = 60.3 ± 0.5 kcal/mol; reaction energy -26.2 ± 0.5 kcal/mol

OC#CC#[C:3][CH2:2][NH2:1]>>OC#CC#[CH:3].[NH:1]=[CH2:2]
broken N1–H4, C2–C3; formed C3–H4
Ea = 77.9 ± 0.5 kcal/mol; reaction energy 25.1 ± 0.5 kcal/mol

O[C:3]#CC#[C:2]C[NH2:1]>>O[CH:3]=C=C=[C:2]1C[NH:1]1
broken N1–H4; formed N1–C2, C3–H4
Ea = 82.7 ± 0.6 kcal/mol; reaction energy 11.5 ± 0.5 kcal/mol

OC#C[C:3]#[C:2]C[NH2:1]>>OC#C/[CH:3]=[C:2]1\C[NH:1]1
broken N1–H4; formed N1–C2, C3–H4
Ea = 90.4 ± 2.1 kcal/mol; reaction energy 10.2 ± 0.5 kcal/mol

CCCC(C)[SH:3].ClC[N:2]=[S:1]>>CCCC(C)[S:3][S:1][NH:2]CCl
broken S3–H4; formed S1–S3, N2–H4
Ea = 14.1 ± 0.7 kcal/mol; reaction energy -47.3 ± 0.7 kcal/mol

CS/C=C\[C:2](=[CH2:1])[O:3]c1cccc[cH:4]1>>C1=CC(=[O:3])[CH2:4]C=C1.CS/C=C\[C:2]#[CH:1]
broken C1–H5, C2–O3; formed C4–H5
Ea = 74.1 ± 0.9 kcal/mol; reaction energy 48.0 ± 0.9 kcal/mol